Retro-[4+2] cycloaddition: 6 computed examples (electronic energies, gas phase; products apart; closed-shell steps only)

barrier, reaction energy in kcal/mol
CC1=CC(=O)COC1>>C=C(C)C=C=O.C=O  65.6 ± 0.4  +34.7 ± 0.3
C=C1C=C=C(C)SC1(C)F>>C#CC(C)=S.C=C=C(C)F  60.7 ± 0.7  +39.2 ± 0.7
CSC1(C)CC=COC1>>C=C(C)SC.C=CC=O  56.5 ± 0.7  +25.7 ± 0.6
O[C@@H]1C=CN[C@@H](F)O1>>N=C/C=C\O.O=CF  37.2 ± 0.6  +18.5 ± 0.6
CC1(N)OCC=C=C1O>>C#C/C(O)=C(\C)N.C=O  24.8 ± 0.7  +7.5 ± 0.6
CC1([SiH3])CNN=C(Br)N1>>C=C(C)[SiH3].N=NC(=N)Br  59.4 ± 0.7  +38.3 ± 0.7